Computed reactions, easiest found (gas phase, electronic energies; products apart, ions in contact; machine-learned potential, ±3 kJ/mol)

# COC[C@@](C)(O)[C@H](N)Br
  COCC(C)(O)C=[NH2+].[Br-]   reaction energy 57 kJ/mol, activation energy 86 kJ/mol
  COCC(C)=O.NCBr   reaction energy 63 kJ/mol, activation energy 370 kJ/mol
  CC(=O)C(N)Br.COC   reaction energy 59 kJ/mol, activation energy 392 kJ/mol

---

# O=C=C1S[C@@H]2C[C@]2(Br)C1=O
  O=C1OC2=C1S[C@@H]1C[C@]21Br   reaction energy 123 kJ/mol, activation energy 127 kJ/mol
  O=CC(=S)C(=O)C1(Br)C=C1   reaction energy 179 kJ/mol, activation energy 329 kJ/mol